Isomers, calculated energies in kJ/mol (electronic energies, gas phase; best shapes found; ±3 kJ/mol)

C[C@@H]1C[C@]2(C)CC=N[C@H]12 < C[C@@H]1C[C@@H]2CCCN=C21 < C/C=N/C1=C(C)CC1C < C=C/N=C1/[C@H](C)C[C@@H]1C
0, 10, 65, 75